Loss of ammonia, calculated reaction energy and barrier (gas phase, no zero-point energy; products apart; closed-shell steps only; machine-learned potential, ±2 kJ/mol)

reaction energy, barrier in kJ/mol
N[C@@H]1C=C[C@H](F)C1>>FC1C=CC=C1.N  +76  283
N[C@@]1(F)C[C@@H]2CC[C@@H]21>>FC1=C[C@@H]2CC[C@H]12.N  +119  328
CCC(C)=C=C(C)C(=N)N>>CCC(C)=C=C(C)C#N.N  +46  293
N[C@@H](O)[C@@H]1C=C1O>>N.O=CC1C=C1O  +38  170
NCCC1(Cl)CCO1>>C=CC1(Cl)CCO1.N  +67  258
CC[C@@H](C)[C@@H]1[SiH2]NCCN1N>>CCC(C)C1=NCCN[SiH2]1.N  -61  291